Reactions found by calculation (gas phase, electronic energies; products apart; machine-learned potential, ±0.6 kcal/mol)

CO[C@:1]1([OH:2])[C@](C)(SC)[O:3]1>>CO[C:1](C(C)(SC)[OH:3])=[O:2]
broken C1–O3, O2–H4; formed O3–H4
reaction energy -34.5 kcal/mol   Ea = 19.9 kcal/mol

CO[C@@]1(O)[O:1][C@:2]1(SC)[CH3:3]>>COC(O)([OH:1])[C:2](SC)=[CH2:3]
broken O1–C2, C3–H4; formed O1–H4
reaction energy -12.9 kcal/mol   Ea = 37.7 kcal/mol

CS[C@]1(C)O[C@@:2]1([O:1]C)[OH:3]>>CSC1(C)O[C:2]1=[O:3].C[OH:1]
broken O1–C2, O3–H4; formed O1–H4
reaction energy 8.4 kcal/mol   Ea = 41.3 kcal/mol